Computed activation energies (electronic energies, gas phase; closed-shell steps only; machine-learned potential)

C/[CH:1]=C(\Br)[C:2]1(CCl)OC[CH2:4][O:3]1>>C[CH2:1]/C(Br)=[C:2](/CCl)OC[CH:4]=[O:3]
broken C2–O3, C4–H5; formed C1–H5
barrier 238 ± 3 kJ/mol

C/C=C(\Br)[C:1]1([CH2:2]Cl)OCC[O:3]1>>C/C=C(Br)/[C:1](OCC[OH:3])=[CH:2]\Cl
broken C1–O3, C2–H4; formed O3–H4
barrier 295 ± 3 kJ/mol

C/[CH:1]=[C:2](/C1(CCl)OCCO1)[Br:3]>>C[C:1]#[C:2]C1(CCl)OCCO1.[BrH:3]
broken C1–H4, C2–Br3; formed Br3–H4
barrier 338 ± 10 kJ/mol

C/C=C(\Br)C1(CCl)O[CH2:3][CH2:2][O:1]1>>C/C=C(\Br)C(CCl)(O[CH:3]=[CH2:2])[OH:1]
broken O1–C2, C3–H4; formed O1–H4
barrier 344 ± 3 kJ/mol

ClC[C:2]1(/C(Br)=C/[CH3:1])OCC[O:3]1>>ClC/[C:2](OCC[OH:3])=C(/Br)C=[CH2:1]
broken C1–H4, C2–O3; formed O3–H4
barrier 352 ± 3 kJ/mol

C/[CH:1]=[C:2](\Br)C1(CCl)OC[CH2:4][O:3]1>>C[C@H:1]1[C@:2]2(Br)[C@](CCl)(OC[CH2:4]1)[O:3]2
broken O3–C4; formed C1–C4, C2–O3
barrier 373 ± 9 kJ/mol